Calculated relative energies of isomers, kcal/mol (gas phase, electronic energies; best shapes found)

CC(=O)C1C=C(C=S)N1C < C=NC(=C=S)C/C=C(\C)O < CC(=O)C1CC(=C=S)N1C < C=C(O)C1CC(=C=S)N1C < C/C(O)=C1/CC(=C=S)N1C < C/N=C(\C#[S+])C/C=C(/C)[O-]
0.0, 1.0 ± 0.7, 2.5 ± 0.7, 9.9 ± 0.7, 15.3 ± 0.7, 31.9 ± 2.1

OC(CBr)c1ccco1 < O/C(CBr)=C1/C=CCO1 < O=C/C=C\C=C(\O)CBr < BrC[C@@H]1O[C@@]12CC=CO2 < O[C@@H]1[C@H](Br)[C@@]12C=CCO2
0.0, 10.9 ± 0.6, 12.0 ± 0.6, 24.4 ± 0.6, 35.5 ± 0.6

CCOCC(=N)C#N < CCOC=C=C=NN < C=C=C(N=N)OCC < CCOCC#CN=N
0.0, 54.0 ± 0.6, 54.6 ± 0.6, 66.4 ± 0.6

O=[N+]([O-])C(O)CCO < O=NOC(O)CCO < [O-]/[N+](O)=C(\O)CCO
0.0, 0.2 ± 0.6, 10.0 ± 0.6

C=C1OB(C)N(CCN)O1 < C/[B-](O)=N/CC(N)CC#[O+] < C#CON(CCN)B(C)O
0.0, 28.9 ± 2.1, 39.1 ± 0.7

CS(=O)(=O)C(O)CC(F)(F)F < C=S(=O)(O)C(O)CC(F)(F)F < CS(=O)(O)=C(O)CC(F)(F)F
0.0, 47.6 ± 0.8, 50.7 ± 0.8